[R]C(C)OS(C)(=O)=O: computed barriers against R (electronic energies, gas phase; products apart; lowest routes found; from a machine-learned potential, ±0.03 eV)

R = cyclobutyl: CC(OS(C)(=O)=O)C1CCC1 → C=CC1CCC1.CS(=O)(=O)O

barrier, reaction energy (eV)
trimethylsilyl: 1.74, 0.68
cyclobutyl: 1.77, 0.88
methyl: 1.82, 0.85
isopropyl: 1.82, 0.86
ethyl: 1.85, 0.89
vinyl: 1.86, 0.61
ethynyl: 1.86, 0.63
allyl: 1.86, 0.88
formyl: 1.90, 0.63
2-hydroxyethyl: 1.94, 0.89
carboxy: 2.01, 0.69
chloro: 2.04, 0.88
chloromethyl: 2.09, 0.87
bromo: 2.09, 0.88
trifluoromethoxy: 2.19, 0.92